Computed reactions, easiest found (gas phase, no zero-point energy; products apart; closed-shell steps only; machine-learned potential, ±0.8 kcal/mol)

reaction, barrier, reaction energy (kcal/mol)
CCSNC(C)(C)C(O)CO>>CCSNC(C)C.O=CCO,88.9,16.1
CCSNC(C)(C)C(O)CO>>C.CCS/N=C(\C)C(O)CO,95.5,7.5
CCSNC(C)(C)C(O)CO>>CCSN=C(C)C.OCCO,104.4,14.6